[R]C1CC=CC(=O)C1: computed barriers against R (electronic energies, gas phase; closed-shell steps only; lowest routes found; from a machine-learned potential)

R = cyclopropyl: O=C1C=CCC(C2CC2)C1 → C=C(C/C=C\C=O)C1CC1

| R | barrier (kcal/mol) | reaction energy (kcal/mol) |
|---|---|---|
| methylthio | 80.8 ± 0.6 | 26.1 ± 0.6 |
| cyclopropyl | 84.5 ± 0.4 | 28.3 ± 0.4 |
| ethynyl | 84.8 ± 2.0 | 26.6 ± 0.4 |
| methyl | 85.1 ± 0.3 | 28.0 ± 0.3 |
| oxiranyl | 87.4 ± 0.4 | 28.4 ± 0.4 |
| methoxymethyl | 88.4 ± 0.4 | 27.7 ± 0.4 |
| fluoromethyl | 89.3 ± 0.6 | 29.1 ± 0.6 |
| H | 89.5 ± 0.3 | 29.6 ± 0.3 |
| acetoxy | 89.9 ± 0.5 | 30.4 ± 0.4 |